Computed barriers and reaction energies (electronic energies, gas phase; reactants and products apart; closed-shell steps only; from a machine-learned potential)

reactant: [SiH3][C@@H]1CC[C@@H](Cl)[C@@H:2]([OH:1])[O:3]1
product: [SiH3][C@H](CC[C@@H](Cl)[CH:2]=[O:1])[OH:3]
bonds: broken O1-H4, C2-O3; formed O3-H4
barrier: 49.8 ± 0.6 kcal/mol
reaction energy: +13.0 ± 0.6 kcal/mol

reactant: O[C@@H:1]1[C@H](Cl)CC[C@@H:3]([SiH3])[O:2]1
product: O[C:1](C(Cl)CC[CH2:3][SiH3])=[O:2]
bonds: broken C1-H4, O2-C3; formed C3-H4
barrier: 84.3 ± 2.1 kcal/mol
reaction energy: -15.8 ± 0.6 kcal/mol

reactant: [SiH3][C@@H]1CC[C@@H:3](Cl)[C@@H:2]([OH:1])O1
product: [SiH3]C(CC[CH2:3]Cl)O[CH:2]=[O:1]
bonds: broken O1-H4, C2-C3; formed C3-H4
barrier: 86.0 ± 0.6 kcal/mol
reaction energy: -2.4 ± 0.6 kcal/mol


reactant: NC[C:2](NP)=[CH2:1].O=[C:3]=C1C2=[CH:4]C12
product: NC[C@:2]1(NP)[CH2:1][C:3](=O)C2=C3[C@@H]2[C@H:4]31
bonds: formed C1-C3, C2-C4
barrier: 19.5 ± 0.8 kcal/mol
reaction energy: -20.6 ± 0.9 kcal/mol


reactant: CC[C@@H]1[C@@H]2C[C@@]1(N)[CH2:1]C2=[S:2]
product: CC[C@@H]1[C@@H]2C[C@@]1(N)[CH:1]=C2[SH:2]
bonds: broken C1-H3; formed S2-H3
barrier: 71.7 ± 0.7 kcal/mol
reaction energy: +17.5 ± 0.7 kcal/mol

reactant: CC[C@@H]1[C@H]2C(=S)C[C@:2]1([NH2:3])[CH2:1]2
product: CC[C@@H]1[C@H]([CH3:1])C(=S)C[C:2]1=[NH:3]
bonds: broken C1-C2, N3-H4; formed C1-H4
barrier: 83.0 ± 0.7 kcal/mol
reaction energy: -15.3 ± 0.7 kcal/mol

reactant: CC[C@@H:1]1[C@@H]2C[C@@:2]1([NH2:3])CC2=S
product: CC[CH2:1]C1C[C:2](=[NH:3])CC1=S
bonds: broken C1-C2, N3-H4; formed C1-H4
barrier: 86.3 ± 0.7 kcal/mol
reaction energy: -13.8 ± 0.7 kcal/mol


reactant: C1=NS[C:2]2(C[O:3]2)[CH:1]=N1
product: C1=NS[C:2](C[OH:3])=[C:1]=N1
bonds: broken C1-H4, C2-O3; formed O3-H4
barrier: 43.6 ± 0.6 kcal/mol
reaction energy: +13.3 ± 0.6 kcal/mol

reactant: C1=NC=N[S:1][C:2]12[CH2:3][O:4]2
product: C1=NC=N[S:1][CH2:3][C:2]1=[O:4]
bonds: broken S1-C2, C3-O4; formed S1-C3
barrier: 50.4 ± 0.6 kcal/mol
reaction energy: -17.8 ± 0.6 kcal/mol

reactant: C1=NC=N[S:1][C:2]12[CH2:3][O:4]2
product: C1=NC=N[SH+:1]/[C:2]1=[CH:3]/[O-:4]
bonds: broken C2-O4, C3-H5; formed S1-H5
barrier: 52.1 ± 0.6 kcal/mol
reaction energy: +3.8 ± 0.6 kcal/mol

reactant: C1=NC=[N:1]S[C:2]12O[CH2:3]2
product: C1=NC=[C:2]2O[CH2:3][N:1]1S2
bonds: broken C2-C3; formed N1-C3
barrier: 70.4 ± 0.6 kcal/mol
reaction energy: +52.0 ± 0.6 kcal/mol

reactant: C1=N[CH:1]=[N:2]SC12CO2
product: C1=N[C:1][NH:2]SC12CO2
bonds: broken C1-H3; formed N2-H3
barrier: 81.9 ± 0.6 kcal/mol
reaction energy: +41.4 ± 0.6 kcal/mol


reactant: N[C@H]1C[C@@H:1]([Br:2])[CH2:3]1
product: NC1C[CH:1]=[CH:3]1.[BrH:2]
bonds: broken C1-Br2, C3-H4; formed Br2-H4
barrier: 56.8 ± 0.4 kcal/mol
reaction energy: +26.9 ± 0.4 kcal/mol

reactant: Br[C@H]1C[C@@H:2]([NH2:1])[CH2:3]1
product: BrC1C[CH:2]=[CH:3]1.[NH3:1]
bonds: broken N1-C2, C3-H4; formed N1-H4
barrier: 68.6 ± 0.4 kcal/mol
reaction energy: +21.1 ± 0.4 kcal/mol

reactant: N[C@@H:1]1C[C@H:2](Br)[CH2:3]1
product: N[C:1](C[CH2:2]Br)=[CH2:3]
bonds: broken C1-H4, C2-C3; formed C2-H4
barrier: 79.9 ± 2.0 kcal/mol
reaction energy: -7.0 ± 0.4 kcal/mol

reactant: Br[C@@H]1C[C@H:2]([NH2:1])[CH2:3]1
product: BrC(C[CH:2]=[NH:1])[CH3:3]
bonds: broken N1-H4, C2-C3; formed C3-H4
barrier: 88.4 ± 0.5 kcal/mol
reaction energy: -8.9 ± 0.4 kcal/mol

reactant: Br[C@H]1C[C@@H:2]([NH2:1])C1
product: BrC1C[C:2](=[NH:1])C1.[H:3][H:4]
bonds: broken N1-H3, C2-H4; formed H3-H4
barrier: 105.8 ± 0.4 kcal/mol
reaction energy: +30.3 ± 0.4 kcal/mol


reactant: C=C(C)C1=C[NH:1][CH2:2][O:3][CH:4]1F
product: C=C(C)/C(C=[NH:1])=[CH:4]/F.[CH2:2]=[O:3]
bonds: broken N1-C2, O3-C4
barrier: 54.9 ± 0.7 kcal/mol
reaction energy: +39.3 ± 0.7 kcal/mol

reactant: C=C(C)C1=C[NH:1][CH2:2][O:3]C1F
product: C=C(C)/C(=C/[N:1]=[CH2:2])C(F)[OH:3]
bonds: broken N1-H4, C2-O3; formed O3-H4
barrier: 68.5 ± 0.8 kcal/mol
reaction energy: +13.4 ± 0.7 kcal/mol

reactant: CC(C1=C[NH:2]COC1F)=[CH2:1]
product: CC(=C1C=[N:2]COC1F)[CH3:1]
bonds: broken N2-H3; formed C1-H3
barrier: 88.5 ± 0.7 kcal/mol
reaction energy: -0.9 ± 0.7 kcal/mol


reactant: CCC=C=C(CC)[CH:1]([OH:2])[OH:3]
product: CCC=C=C(CC)[CH:1]=[O:3].[OH2:2]
bonds: broken C1-O2, O3-H4; formed O2-H4
barrier: 45.1 ± 0.4 kcal/mol
reaction energy: +5.5 ± 0.4 kcal/mol

reactant: CCC=[C:1]=[C:2](CC)C(O)[OH:3]
product: CC/C=[CH:1]/[C@:2]1(CC)[C@H](O)[O:3]1
bonds: broken O3-H4; formed C1-H4, C2-O3
barrier: 53.3 ± 0.4 kcal/mol
reaction energy: -1.6 ± 0.4 kcal/mol

reactant: CC[C:4](=C=[CH:3][CH2:2][CH3:1])C(O)O
product: CC[CH:4](C#[CH:3])C(O)O.[CH2:1]=[CH2:2]
bonds: broken C1-H5, C2-C3; formed C4-H5
barrier: 61.4 ± 0.4 kcal/mol
reaction energy: +28.5 ± 0.4 kcal/mol

reactant: CC[CH:1]=C=[C:2](C(O)O)[CH2:3][CH3:4]
product: CC[CH2:1]C#[C:2]C(O)O.[CH2:3]=[CH2:4]
bonds: broken C2-C3, C4-H5; formed C1-H5
barrier: 61.6 ± 0.4 kcal/mol
reaction energy: +31.4 ± 0.4 kcal/mol

reactant: CCC(=C=[CH:1]CC)[CH:2](O)[OH:3]
product: CC/C(C#[C:1]CC)=[CH:2]\O.[OH2:3]
bonds: broken C1-H4, C2-O3; formed O3-H4
barrier: 70.9 ± 0.5 kcal/mol
reaction energy: +14.6 ± 0.4 kcal/mol

reactant: CCC=C=[C:1](CC)[CH:2](O)[OH:3]
product: CCC=C=[CH:1]CC.O[CH:2]=[O:3]
bonds: broken C1-C2, O3-H4; formed C1-H4
barrier: 73.3 ± 0.4 kcal/mol
reaction energy: +2.4 ± 0.4 kcal/mol


reactant: S=C=[C:1]=[C:2]1CCO[PH:3]1
product: S=C=[C:1]1[CH:2]2CCO[P:3]12
bonds: broken P3-H4; formed C1-P3, C2-H4
barrier: 33.8 ± 2.1 kcal/mol
reaction energy: -13.5 ± 0.6 kcal/mol

reactant: S=C=[C:1]=C1CCO[PH:2]1
product: S=C=[CH:1]C1=[P:2]OCC1
bonds: broken P2-H3; formed C1-H3
barrier: 52.6 ± 2.1 kcal/mol
reaction energy: -16.3 ± 0.6 kcal/mol

reactant: S=C=C=C1P[O:3][CH2:2][CH2:1]1
product: S=C=C=C(P[OH:3])[CH:1]=[CH2:2]
bonds: broken C1-H4, C2-O3; formed O3-H4
barrier: 71.8 ± 0.6 kcal/mol
reaction energy: +4.9 ± 0.6 kcal/mol